Calculated barriers for different R in [R]CC(=O)OC with ethanol (gas phase, electronic energies; reactants and products apart; lowest routes found; machine-learned potential)

R = hydroxymethyl: CCO.COC(=O)CCO → CCOC(=O)CCO.CO

barrier, reaction energy (kJ/mol)
oxiranyl: 192 ± 2, 1 ± 2
dihydroxyboryl: 170 ± 3, 1 ± 3
amino: 180 ± 3, 1 ± 3
hydroxymethyl: 199 ± 2, 1 ± 2
methylthio: 204 ± 3, 0 ± 3
H: 169 ± 1, 1 ± 1
cyanomethyl: 177 ± 3, 0 ± 3
bromo: 164 ± 3, 0 ± 3
aminomethyl: 191 ± 3, 1 ± 3